Calculated reactions and barriers (electronic energies, gas phase; reactants and products apart; closed-shell steps only; from a machine-learned potential)

reactant: C=[C:1]=[C:2](C)Cl.N#[N+]/[C:4](C(O)=[O:3])=[CH:5]\[O-]
product: C=[C:1]([C:2](C)(Cl)[O:3]C(O)=[C:4]=[N+]=[N-])[CH:5]=O
bonds: broken C4-C5; formed C1-C5, C2-O3
barrier: 62.3 ± 0.9 kcal/mol
reaction energy: 13.7 ± 0.9 kcal/mol

reactant: C/[CH:2]=N/C(O)=[CH2:1]
product: C[CH:2]1N=C(O)[CH2:1]1
bonds: formed C1-C2
barrier: 33.9 ± 0.4 kcal/mol
reaction energy: -1.9 ± 0.4 kcal/mol

reactant: C=C([OH:1])/[N:2]=C/C
product: C=C([O-:1])/[NH+:2]=C/C
bonds: broken O1-H3; formed N2-H3
barrier: 40.0 ± 0.4 kcal/mol
reaction energy: 15.5 ± 0.4 kcal/mol

reactant: C/C=N/C(=[CH2:1])[OH:2]
product: C/C=N/C([CH3:1])=[O:2]
bonds: broken O2-H3; formed C1-H3
barrier: 54.6 ± 0.4 kcal/mol
reaction energy: -15.3 ± 0.4 kcal/mol

reactant: OC(/N=C/[CH3:2])=[CH2:1]
product: O/C(=N/C=[CH2:2])[CH3:1]
bonds: broken C2-H3; formed C1-H3
barrier: 58.4 ± 0.4 kcal/mol
reaction energy: -8.1 ± 0.4 kcal/mol

reactant: C=C(O)/[N:1]=C/[CH3:2]
product: C=C(O)[NH:1]C=[CH2:2]
bonds: broken C2-H3; formed N1-H3
barrier: 68.6 ± 0.4 kcal/mol
reaction energy: 4.6 ± 0.4 kcal/mol

reactant: C=[C:1]=C1C(OC)=NC(=[O:4])[O:3][CH2:2]1
product: C=[c:1]1c(=[CH2:2])c(OC)nc(=[O:3])[o:4]1
bonds: broken C2-O3; formed C1-O4
barrier: 59.3 ± 0.8 kcal/mol
reaction energy: -16.9 ± 0.8 kcal/mol

reactant: C=C=[C:1]1C(OC)=N[C:4](=O)[O:3][CH2:2]1
product: C=C=[C:1]=C(N=[C:4]=O)OC.[CH2:2]=[O:3]
bonds: broken C1-C2, O3-C4
barrier: 61.4 ± 0.8 kcal/mol
reaction energy: 48.9 ± 0.8 kcal/mol

reactant: C=C=C1C(OC)=N[C:3](=O)[O:2][CH2:1]1
product: C=C=C(/C(=N\[CH:3]=O)OC)[CH:1]=[O:2]
bonds: broken C1-H4, O2-C3; formed C3-H4
barrier: 73.7 ± 0.8 kcal/mol
reaction energy: 14.7 ± 0.8 kcal/mol

reactant: C=C=C1[CH2:1][O:2][C:3](=O)N=[C:4]1OC
product: C=C=C([CH:1]=[O:2])[CH:4](N=[C:3]=O)OC
bonds: broken C1-H5, O2-C3; formed C4-H5
barrier: 78.5 ± 0.8 kcal/mol
reaction energy: 11.1 ± 0.8 kcal/mol

reactant: COC1=NC(=O)[O:3][CH2:2]C1=C=[CH2:1]
product: CO/C(=N/C(=O)[OH:3])C(C#[CH:1])=[CH2:2]
bonds: broken C1-H4, C2-O3; formed O3-H4
barrier: 83.2 ± 0.8 kcal/mol
reaction energy: 7.0 ± 0.8 kcal/mol

reactant: C[C@@H:1]1[N:2](C)[CH2:3][C@:4]1(C)OCCCl
product: C/[CH:1]=[C:4](/C)OCCCl.C[N:2]=[CH2:3]
bonds: broken C1-N2, C3-C4
barrier: 63.5 ± 2.1 kcal/mol
reaction energy: 14.7 ± 0.8 kcal/mol

reactant: CC#C/[CH:1]=N/[NH:2]C
product: CC#C/[C-:1]=N/[NH2+:2]C
bonds: broken C1-H3; formed N2-H3
barrier: 54.9 ± 0.5 kcal/mol
reaction energy: 46.7 ± 0.5 kcal/mol

reactant: C[C:1]#C/C=N/[NH:2]C
product: C[CH:1]=C=C/N=[N:2]/C
bonds: broken N2-H3; formed C1-H3
barrier: 80.5 ± 0.5 kcal/mol
reaction energy: 1.7 ± 0.5 kcal/mol

reactant: C1CN2C(O1)SC([NH2:1])=[N:2]2
product: C1CN2C(O1)SC(=[NH:1])[NH:2]2
bonds: broken N1-H3; formed N2-H3
barrier: 56.1 ± 0.6 kcal/mol
reaction energy: 9.6 ± 0.6 kcal/mol

reactant: NC1=N[N:1]2C[CH2:2][O:3][CH:4]2[S:5]1
product: N/C(=N/[N+:1]1([CH:4]=[O:3])C[CH2:2]1)[S-:5]
bonds: broken C2-O3, C4-S5; formed N1-C2
barrier: 56.7 ± 2.1 kcal/mol
reaction energy: 30.2 ± 0.6 kcal/mol

reactant: N[C:1]1=NN2CC[O:2][CH:3]2[S:4]1
product: N[C:1]1=NN([CH:3]=[S:4])CC[O:2]1
bonds: broken C1-S4, O2-C3; formed C1-O2
barrier: 60.3 ± 0.6 kcal/mol
reaction energy: -5.0 ± 0.6 kcal/mol

reactant: C1CN2N=[C:2]([NH2:1])[S:3]C2O1
product: C1CN(N=[C:2]=[NH:1])C([SH:3])O1
bonds: broken N1-H4, C2-S3; formed S3-H4
barrier: 70.2 ± 0.6 kcal/mol
reaction energy: 31.2 ± 0.6 kcal/mol

reactant: NC1=N[N:1]2[CH2:2][CH2:3][O:4][CH:5]2S1
product: N/C(=N/[N:1]=[CH:2]/[CH3:3])S[CH:5]=[O:4]
bonds: broken N1-C5, C2-H6, C3-O4; formed C3-H6
barrier: 82.1 ± 0.7 kcal/mol
reaction energy: 4.9 ± 0.7 kcal/mol

reactant: NC1=[N:1]N2[CH2:2][CH2:3][O:4][CH:5]2[S:6]1
product: NC([NH:1]N([CH:2]=[CH2:3])[CH:5]=[O:4])=[S:6]
bonds: broken C2-H7, C3-O4, C5-S6; formed N1-H7
barrier: 88.0 ± 0.7 kcal/mol
reaction energy: -6.5 ± 0.6 kcal/mol